[3,3] sigmatropic shift, calculated (electronic energies, gas phase; closed-shell steps only)

(reaction energy, barrier; kcal/mol)
- CC(C)/C(=C\N)COC=O → C=C(C(C)C)C(N)OC=O: -0.8 ± 0.7, 29.5 ± 0.7
- C/C=N\C(F)(OC)OC(C)=O → CO/C(F)=N/C(C)OC(C)=O: -7.9 ± 0.8, 27.2 ± 0.8
- CC#COC(=O)/C=C/CO → CC(=C=O)C(C=C=O)CO: -18.3 ± 0.4, 29.9 ± 0.4
- C=CN(C)C(=O)/C(Br)=C(/C)O → C/N=C\CC(C)(O)C(Br)=C=O: 29.2 ± 0.8, 76.0 ± 0.8
- CC#CC1CC=C=C(Cl)O1 → C=CC1=C(Cl)OC=C=C1C: -21.7 ± 0.7, 55.6 ± 0.8
- C=CNSC(=C)N=C=O → N=CCCC(=S)N=C=O: -18.7 ± 0.6, 22.9 ± 0.7
- C=N[C@@H](PC)[C@@H](C#N)OC → COC=C=NC/N=C\PC: 34.5 ± 0.7, 52.3 ± 0.7
- C=C(C=C(C)C)OC#CN → C=C=CC(C)(C)C(N)=C=O: -21.9 ± 0.7, 27.9 ± 0.7
- C/C(=N\S)NO/C(N)=C(\O)F → CC(=N)N(S)C(O)(F)C(N)=O: -68.9 ± 0.8, 12.6 ± 0.8
- C=C1N=N[C@@]2(Br)[SiH2][C@@H]12 → BrC1=NN2CC2=C[SiH2]1: 5.8 ± 0.6, 33.2 ± 2.1
- C=NCS/C=C/C=O → C=NCC(C=O)C=S: 3.7 ± 0.6, 31.1 ± 0.6
- C=NSCC#N → C=C=NCN=S: 42.8 ± 2.0, 44.3 ± 0.4